Lowest calculated barriers found (gas phase, no zero-point energy; relative to separate molecules; products apart, ions in contact; closed-shell steps only; machine-learned potential)

# CNC(=O)S.CNOC(C)=O
- CNOC(C)(O)OC(=S)NC: ΔE 23 ± 3 kJ/mol, Ea = 67 ± 3 kJ/mol  (addition)
- C/N=C(/S)OC(C)(O)ONC: ΔE 84 ± 3 kJ/mol, Ea = 199 ± 3 kJ/mol  (addition)


# CCC/C(=C/Cl)CC
- C=C.C=C(CC)CCl: ΔE 113 ± 2 kJ/mol, Ea = 259 ± 2 kJ/mol  (loss of ethylene)
- C.C=C/C(=C/Cl)CC: ΔE 74 ± 2 kJ/mol, Ea = 412 ± 9 kJ/mol  (loss of methane)


# N[C@@H]1OCC[C@H](O)O1
- NC(O)OCCC=O: ΔE 29 ± 2 kJ/mol, Ea = 202 ± 2 kJ/mol
- N=COCCC(O)O: ΔE 12 ± 2 kJ/mol, Ea = 210 ± 2 kJ/mol
- N=COC(O)CCO: ΔE 40 ± 2 kJ/mol, Ea = 273 ± 2 kJ/mol


# C=C(Cl)/C(=C/CC)NC
- CCC1CC(Cl)=C1NC: ΔE 5 ± 3 kJ/mol, Ea = 152 ± 3 kJ/mol  (ring closure (ring of 4))
- C=C=C(/C=C/C)NC.Cl: ΔE 111 ± 3 kJ/mol, Ea = 272 ± 3 kJ/mol  (loss of hydrogen chloride)
- C.C=C/C(=N/C)C(=C)Cl: ΔE 68 ± 3 kJ/mol, Ea = 285 ± 3 kJ/mol  (loss of methane)
- CN/C(=C(\C)Cl)C1CC1: ΔE 27 ± 3 kJ/mol, Ea = 359 ± 3 kJ/mol


# C[C@@H](Cl)[C@](O)(Br)[C@H](Cl)PS
- C[C@@H](Cl)C(=[OH+])[C@H](Cl)PS.[Br-]: ΔE 121 ± 3 kJ/mol, Ea = 150 ± 3 kJ/mol  (dissociation)
- Br.C[C@@H](Cl)C(=O)[C@H](Cl)PS: ΔE 47 ± 3 kJ/mol, Ea = 158 ± 3 kJ/mol  (loss of hydrogen bromide)
- Br.C/C(Cl)=C(/O)C(Cl)PS: ΔE 73 ± 3 kJ/mol, Ea = 185 ± 3 kJ/mol  (loss of hydrogen bromide)
- Br.CC(Cl)/C(O)=C(\Cl)PS: ΔE 79 ± 3 kJ/mol, Ea = 189 ± 3 kJ/mol  (loss of hydrogen bromide)
- C[C@@H](Cl)[C@](O)(Br)/C=P/S.Cl: ΔE 59 ± 3 kJ/mol, Ea = 237 ± 3 kJ/mol  (loss of hydrogen chloride)
- C[C@@H](Cl)[C@](O)(Br)/C=P\S.Cl: ΔE 62 ± 3 kJ/mol, Ea = 248 ± 3 kJ/mol  (loss of hydrogen chloride)
- C=C[C@](O)(Br)[C@H](Cl)PS.Cl: ΔE 83 ± 3 kJ/mol, Ea = 258 ± 3 kJ/mol  (loss of hydrogen chloride)


# CC(N)C(=C=N)C=C=N
- CC(N)C1=CC(=N)N[C]1: ΔE -18 ± 3 kJ/mol, Ea = 128 ± 3 kJ/mol  (ring closure (ring of 5))
- C/C(N)=C(C#[NH+])\C=C\[NH-]: ΔE 74 ± 9 kJ/mol, Ea = 174 ± 3 kJ/mol  ([1,4] hydrogen shift)
- C[C@@H](N)C1=C(N)[C@H]1C#N: ΔE -20 ± 3 kJ/mol, Ea = 178 ± 3 kJ/mol
- CC=N.N=C=C=CC=N: ΔE 104 ± 3 kJ/mol, Ea = 273 ± 3 kJ/mol


# C/C=C(/C)C#CN=O
- C=CC(C)=C=CN=O: ΔE -35 ± 2 kJ/mol, Ea = 187 ± 3 kJ/mol  ([1,5] hydrogen shift)


# COC(/C=C/N)=C(/F)Cl
- COC1=C[C@@H](N)[C@]1(F)Cl: ΔE 2 ± 3 kJ/mol, Ea = 135 ± 3 kJ/mol  (ring closure (ring of 4))
- CO/C(CC=N)=C(/F)Cl: ΔE 18 ± 3 kJ/mol, Ea = 277 ± 3 kJ/mol  ([1,3] hydrogen shift)
- CC(F)(Cl)C(=O)/C=C/N: ΔE -143 ± 3 kJ/mol, Ea = 280 ± 3 kJ/mol  ([1,3] shift of a group)
- C=O.NCC=C=C(F)Cl: ΔE 146 ± 3 kJ/mol, Ea = 297 ± 3 kJ/mol  (loss of formaldehyde)
- COC(/[C-]=C/[NH3+])=C(/F)Cl: ΔE 277 ± 3 kJ/mol, Ea = 304 ± 3 kJ/mol  ([1,3] hydrogen shift)